Calculated reactions, lowest barriers found (gas phase, no zero-point energy; products apart; closed-shell steps only; ±0.5 kcal/mol)

reaction, reaction energy, barrier (kcal/mol)
CNCCN(C)N>>CNC[CH-]N(C)[NH3+],64,68
CNCCN(C)N>>C=CN(C)N.CN,15,69
CNCCN(C)N>>C=NCCNC.N,-9,73